Isomers by computed energy, kcal/mol (electronic energies, gas phase; best shapes found; machine-learned potential, ±0.7 kcal/mol)

C[C@H](CO)[C@]1(C)C=N1 < C=C1CNOCC1C < C[C@@H]1CON2C[C@@]12C
0.0, 4.8, 13.5

CCO/C(=N\OP(N)F)NC < CC[NH+](C)/C([O-])=N/OP(N)F < CCO/C(=N\C)NOP(N)F
0.0, 5.7, 6.7